Calculated relative energies of isomers, kJ/mol (gas phase, no zero-point energy; best shapes found; ±2 kJ/mol)

| isomer | energy |
|---|---|
| C[C@H]1C[C@@](C)(N)C=N1 | 0 |
| C=CCC(C)(N)C=N | 70 |
| C[C@H]1C[C@](C)(C=N)N1 | 85 |